Easiest reactions found, calculated (electronic energies, gas phase; reactants and products apart; closed-shell steps only; ±0.6 kcal/mol)

Start: NC1C=C1C=O.O=C1ON(F)C2=C1C2

| product | barrier (kcal/mol) | reaction energy (kcal/mol) |
|---|---|---|
| N[C@H]1C=C1[C@H](O)[C@@]12C=C1N(F)OC2=O | 18 | -27 |
| N[C@H]1C2=CO[C@@]3(O[C@H]21)ON(F)C1=C3C1 | 27 | -6 |

Start: CC(Cl)c1nc(=O)oo1.CC1(C)C2=C1C2

| product | barrier (kcal/mol) | reaction energy (kcal/mol) |
|---|---|---|
| C[C@H](Cl)[C@]12N=C(OO1)O[C@@]13C[C@]12C3(C)C | 26 | 10 |

Start: C[C@H]1N=C(N)N(C)C[C@H]1C=N

| product | barrier (kcal/mol) | reaction energy (kcal/mol) |
|---|---|---|
| C/C=N\C(N)=N\C.C=CC=N | 58 | 36 |
| CC1N=C([NH-])[NH+](C)CC1C=N | 59 | 32 |

Start: C[C@H]1C[C@H](F)[C@@](C)(N)O1

| product | barrier (kcal/mol) | reaction energy (kcal/mol) |
|---|---|---|
| CC(=N)[C@@H](F)C[C@H](C)O | 51 | 10 |
| CC(=N)OC(C)CCF | 93 | 6 |

Start: CC(C)(N)CC(=O)C=N

| product | barrier (kcal/mol) | reaction energy (kcal/mol) |
|---|---|---|
| C=C(O)C=N.CC(C)=N | 38 | 20 |
| CC1(C)CC(O)(C=N)N1 | 49 | 11 |
| CC(C)(N)/C=C(/O)C=N | 69 | 6 |
| C=C(C)CC(=O)C=N.N | 78 | 18 |
| C.CC(=N)CC(=O)C=N | 104 | 15 |

Start: CC(O)(CO)/N=C\Cl

| product | barrier (kcal/mol) | reaction energy (kcal/mol) |
|---|---|---|
| CC(=O)CO.N=CCl | 51 | 9 |

Start: N/N=C(\C[BH2-]F)[N+]1=NCC1

| product | barrier (kcal/mol) | reaction energy (kcal/mol) |
|---|---|---|
| N/N=C(\CBF)N1CCN1 | 16 | -36 |

Start: OC#C/C(=C\O)CO

| product | barrier (kcal/mol) | reaction energy (kcal/mol) |
|---|---|---|
| O=CC(=C=CO)CO | 35 | -11 |
| C=O.OC=C=C=CO | 58 | 26 |
| O=C=C/C(=C\O)CO | 58 | -28 |
| C=C(C#CO)C=O.O | 72 | 6 |